Computed barriers and reaction energies (gas phase, electronic energies; reactants and products apart; from a machine-learned potential)

C1=NCN[SiH2:1]1.CNSN(C)[OH:2]>>CNSN(C)[O:2][SiH:1]1C=NCN1.[H:3][H:4]
broken Si1-H3, O2-H4; formed Si1-O2, H3-H4
activation energy 0.82 ± 0.03 eV, reaction energy -0.99 ± 0.03 eV

* * *

O=[C:2]=C(S)C=[CH2:1]>>O=[C:2]1C(S)=C[CH2:1]1
formed C1-C2
activation energy 1.24 ± 0.02 eV, reaction energy -0.04 ± 0.02 eV

O=[C:3]=C(C=[CH2:1])[SH:2]>>O=[C:3]1/C(=C/[CH3:1])[S:2]1
broken S2-H4; formed C1-H4, S2-C3
activation energy 1.62 ± 0.02 eV, reaction energy 0.10 ± 0.02 eV

C=C[C:1]([SH:2])=[C:3]=O>>C=C[CH:1]1[S:2][C:3]1=O
broken S2-H4; formed C1-H4, S2-C3
activation energy 1.95 ± 0.02 eV, reaction energy 0.00 ± 0.02 eV

C=CC([SH:1])=[C:2]=O>>C=CC(=[S:1])[CH:2]=O
broken S1-H3; formed C2-H3
activation energy 2.43 ± 0.09 eV, reaction energy -0.06 ± 0.02 eV